Computed activation energies (gas phase, electronic energies; relative to separate molecules; closed-shell steps only; machine-learned potential)

# CS(=O)(=O)COCc1ccc(C#N)cc1

| product | barrier (eV) |
|---|---|
| C=S(=O)(O)COCc1ccc(C#N)cc1 | 2.93 ± 0.05 |
| CS(=O)(O)=COCc1ccc(C#N)cc1 | 3.11 ± 0.05 |
| C=S(C)(=O)O.N#Cc1ccc(C=O)cc1 | 3.71 ± 0.05 |

# COCNC(C)=O.O=[O+][O-]

| product | barrier (eV) |
|---|---|
| CO/C=[NH+]/C(C)=O.[O-]OO | 0.81 ± 0.09 |
| COC(NC(C)=O)OOO | 1.05 ± 0.09 |
| COCN(OOO)C(C)=O | 1.34 ± 0.09 |

# CCO.COCCC(C)=O

| product | barrier (eV) |
|---|---|
| CCOC(C)(O)CCOC | 1.61 ± 0.02 |
| CC(=O)CCO.CCOC | 3.74 ± 0.02 |
| CC(=O)CCO.CCCO | 4.60 ± 0.02 |

# C#N.COCS(C)(=O)=O

| product | barrier (eV) |
|---|---|
| C=S(=O)(COC)OC=N | 2.61 ± 0.03 |
| COC=S(C)(=O)OC=N | 2.70 ± 0.03 |
| COCS(=O)(=O)CC=N | 4.39 ± 0.03 |

# CCC(C)(CF)C1CC1

| product | barrier (eV) |
|---|---|
| C=C(C)C(C)(CC)CF | 3.12 ± 0.09 |

# BrC1=CC1C1CC1

| product | barrier (eV) |
|---|---|
| Br[C]/C=C\C1CC1 | 1.35 ± 0.02 |
| C=CCC1C=C1Br | 2.80 ± 0.02 |
| BrC1=CC1.C1=CC1 | 2.93 ± 0.02 |

# C=[N+](C)[O-].COCC#N

| product | barrier (eV) |
|---|---|
| COCC1=NCN(C)O1 | 0.64 ± 0.03 |

# CC1(CO)CC1=O

| product | barrier (eV) |
|---|---|
| C=C(O)/C(C)=C/O | 1.75 ± 0.01 |
| CC(=O)/C(C)=C/O | 1.86 ± 0.02 |
| C=O.CC(C)=C=O | 1.91 ± 0.01 |
| C=C(C)CO.[C-]#[O+] | 1.91 ± 0.09 |
| C=C(O)C(=C)CO | 1.94 ± 0.01 |
| CC1(C)COC1=O | 2.34 ± 0.02 |
| C[C@@]12CO[C@]1(O)C2 | 2.42 ± 0.01 |

# C[BH2-]OC(=[NH2+])CC(C)(C)C

| product | barrier (eV) |
|---|---|
| BOC(C)(N)CC(C)(C)C | 1.84 ± 0.03 |
| CBOC(=N)CC(C)(C)C.[H][H] | 3.21 ± 0.03 |

# C#CC1O/C(=N\C)OC1=C

| product | barrier (eV) |
|---|---|
| C=C1C=C=CN(C)C(=O)O1 | 2.06 ± 0.03 |

# CC[C@@H]1[C@@H](C)[C@@](C)(F)[C@]1(C)Cl

| product | barrier (eV) |
|---|---|
| C=C1[C@H](C)[C@@H](CC)[C@@]1(C)Cl.F | 2.58 ± 0.03 |
| C/C=C/[C@@H](C)[C@@](C)(F)[C@H](C)Cl | 3.97 ± 0.03 |
| C=C(F)[C@H](C)[C@@H](CC)[C@@H](C)Cl | 4.12 ± 0.03 |

# CC[C@@H](C)[C@@H](C)S

| product | barrier (eV) |
|---|---|
| C/C=C(/C)CC.S | 2.86 ± 0.02 |
| C=CC(C)CC.S | 2.99 ± 0.02 |
| CC=S.CCCC | 3.26 ± 0.02 |
| C.CCC(C)C=S | 3.82 ± 0.09 |
| CCC(C)CCS | 3.86 ± 0.02 |